Calculated reactions (electronic energies, gas phase; relative to separate molecules; from a machine-learned potential)

Start: CO[C@@](C)(N)[C@H]1C[C@@H]1C

| product | barrier (kcal/mol) | kind |
|---|---|---|
| CC(=N)[C@H]1C[C@@H]1C.CO | 51.1 ± 0.6 | loss of methanol |
| C.COC(=N)[C@H]1C[C@@H]1C | 99.4 ± 0.6 | loss of methane |

Start: C[C@@H]1NCN[C@]1(N)C=O

| product | barrier (kcal/mol) | kind |
|---|---|---|
| CC(NCN)C(=N)C=O | 54.8 ± 0.6 |  |
| C[C@@H]1NC[NH2+][C@]1(N)[C-]=O | 59.2 ± 0.6 | [1,3] hydrogen shift |
| C[C@@H]1NCN[C@]1([NH3+])[C-]=O | 59.6 ± 0.6 | [1,3] hydrogen shift |
| C=N[C@](N)(C=O)[C@H](C)N | 64.5 ± 0.7 |  |
| C=NC(C)C(N)(N)C=O | 67.2 ± 0.6 |  |
| C[C-]1NCNC1([NH3+])C=O | 68.2 ± 0.6 | [1,3] hydrogen shift |
| C[C@@H]1NCN2[C@H](O)[C@]12N | 77.6 ± 0.6 |  |

Start: CNC1=NC1NN

| product | barrier (kcal/mol) | kind |
|---|---|---|
| CNC#N.[CH]NN | 30.4 ± 0.5 | retro-[2+1] cycloaddition |
| CNC(=N)/C=N/N | 30.8 ± 2.1 |  |
| CNC(=N)[C]NN | 42.4 ± 0.5 |  |
| C/N=C1\[N-]C1[NH2+]N | 53.0 ± 0.5 | [1,4] hydrogen shift |
| CNC1=CN1.N=N | 64.8 ± 0.5 |  |

Start: N=C1C=C1N=O.NC1=CNN1

| product | barrier (kcal/mol) | kind |
|---|---|---|
| N=C1/C(=N\[O-])[C@@H]1[C@@]1(N)C=[NH+]N1 | 4.8 ± 0.8 | addition |
| N=C1/C(=N/O)C1NC1=CNN1 | 4.9 ± 0.8 | addition |
| N=C1C=C1N(O)C1NN=C1N | 6.0 ± 0.8 | addition |
| N=C1NN[C@@H]1[C@@]1(N)C=C1N=O | 19.8 ± 2.1 | addition |

Start: CBN(C)CC.OC1CS1

| product | barrier (kcal/mol) | kind |
|---|---|---|
| C.CCN(C)BOC1CS1 | 40.7 ± 0.7 |  |

Start: C[C@@H]1O[C@@]12C[C@]2(C)O

| product | barrier (kcal/mol) | kind |
|---|---|---|
| CC(=O)[C@@]1(C)O[C@H]1C | 48.3 ± 0.3 |  |
| C=C1O[C@@H](C)[C@@]1(C)O | 48.8 ± 0.4 |  |
| C=C[C@@]1(O)C[C@]1(C)O | 55.1 ± 0.3 |  |
| C[C@H](O)C1=C[C@]1(C)O | 69.8 ± 0.3 |  |
| CC1=C[C@@]12O[C@H]2C.O | 73.8 ± 0.3 | loss of water |